[1,5] hydrogen shift: 6 computed examples (electronic energies, gas phase; closed-shell steps only)

(barrier, reaction energy; kcal/mol)
CCC(=O)/N=C(\O)Cl>>CC/C(O)=N/C(=O)Cl  1.5 ± 0.6  -3.9 ± 0.6
C=C=C(SS)/C(S)=N/SC>>C#C/C(SS)=C(/S)NSC  46.9 ± 0.7  6.2 ± 0.7
NN=C=C=C=CO>>N=NC#C/C=C/O  57.2 ± 0.6  -10.6 ± 0.5
C=C=C1CNC1=N>>C#CC1=C(N)NC1  60.1 ± 0.5  7.9 ± 0.5
CCC(=C=C=C(Cl)Br)N=S>>C/C=C(\C#CC(Cl)Br)N=S  66.2 ± 2.1  -7.9 ± 2.1
CS(=O)(=O)/C=C/N>>CS(=O)(O)=CC=N  76.5 ± 0.5  41.0 ± 0.5